Reactions found by calculation (gas phase, electronic energies; products apart; machine-learned potential)

N[CH2:2]C(F)[BH2:1]>>[NH2+]=[CH:2]C(F)[BH3-:1]
broken C2–H3; formed B1–H3
barrier 77 ± 1 kJ/mol, ΔE = 55 ± 1 kJ/mol

B[CH:1](F)C[NH2:2]>>[BH2-]=[C:1](F)C[NH3+:2]
broken C1–H3; formed N2–H3
barrier 175 ± 2 kJ/mol, ΔE = 129 ± 1 kJ/mol

B[CH:1](F)[CH2:2][NH2:3]>>B[C:1](F)=[CH2:2].[NH3:3]
broken C1–H4, C2–N3; formed N3–H4
barrier 178 ± 2 kJ/mol, ΔE = 31 ± 2 kJ/mol

C[C@@]1([SH:2])[C@H]2C[C@@H]1[C@@](C)(O)[N:1]=N2>>C[C@@]1([S-:2])[C@H]2C[C@@H]1[C@@](C)(O)[NH+:1]=N2
broken S2–H3; formed N1–H3
barrier 139 ± 3 kJ/mol, ΔE = 66 ± 3 kJ/mol

C[C@@]1(O)[C@H]2C[C@@H:2](N=[N:1]1)[C@@:3]2(C)[SH:4]>>C[C@@]1(O)[C@H]([C:3](C)=[S:4])C[CH:2]=N[NH:1]1
broken C2–C3, S4–H5; formed N1–H5
barrier 159 ± 4 kJ/mol, ΔE = -76 ± 3 kJ/mol

C[C@]1(O)N=N[C@@H:1]2C[C@H]1[C@:2]2(C)[SH:3]>>C[C@]1(O)N=N[CH2:1]C[C@H]1[C:2](C)=[S:3]
broken C1–C2, S3–H4; formed C1–H4
barrier 269 ± 3 kJ/mol, ΔE = -28 ± 3 kJ/mol

C[C@@]1(S)[C@H]2C[C@@H:2]1[C@@](C)([OH:1])N=N2>>C[C@@]1(S)[C@H]2C[C-:2]1[C@@](C)([OH2+:1])N=N2
broken C2–H3; formed O1–H3
barrier 361 ± 3 kJ/mol, ΔE = 358 ± 3 kJ/mol

CC[N:1](C=[NH:2])[NH:3][CH3:4]>>CC/[N:1]=C/[NH2:2].[NH:3]=[CH2:4]
broken N1–N3, C4–H5; formed N2–H5
barrier 213 ± 2 kJ/mol, ΔE = -6 ± 2 kJ/mol

CC[N:1](C=[NH:2])[NH:3][CH3:4]>>CC/[N:1]=C\[NH2:2].[NH:3]=[CH2:4]
broken N1–N3, C4–H5; formed N2–H5
barrier 225 ± 2 kJ/mol, ΔE = 1 ± 2 kJ/mol

CN[N:2](C=[NH:3])[CH2:1]C>>CN/[N:2]=C/[NH:3][CH2:1]C
broken C1–N2; formed C1–N3
barrier 314 ± 2 kJ/mol, ΔE = 8 ± 2 kJ/mol

C=[CH:1][B:2](C)[CH:3]1CC[CH2:4]1>>C=[CH:1][CH:3]1CC[CH2:4][B:2]1C
broken C1–B2, C3–C4; formed C1–C3, B2–C4
barrier 161 ± 2 kJ/mol, ΔE = -84 ± 2 kJ/mol

C=C[B:1]([CH3:2])[CH:3]1CC[CH2:4]1>>C=C[B:1]1[CH:3]([CH3:2])CC[CH2:4]1
broken B1–C2, C3–C4; formed B1–C4, C2–C3
barrier 184 ± 2 kJ/mol, ΔE = -81 ± 2 kJ/mol

C[B:3]([CH:2]=[CH2:1])[CH:4]1CC[CH2:5]1>>C[B:3]1[C@H:2]2[CH2:1][C@H:4]2CC[CH2:5]1
broken B3–C4, C4–C5; formed C1–C4, C2–C4, B3–C5
barrier 306 ± 2 kJ/mol, ΔE = -96 ± 2 kJ/mol